[1,3] hydrogen shift, calculated barrier (gas phase, electronic energies; closed-shell steps only)

(barrier; kcal/mol)
C=C(O)C(C)/C(O)=N\CC>>C=C(O)C(C)C(=O)NCC  35.6 ± 0.7
O=P(O)(O)CCF>>OP(O)(O)=CCF  61.9 ± 0.5
CC/C=C(\NS)P(C)CC>>CCC/C(=N/S)P(C)CC  63.0 ± 0.7
COCC(=O)C(=O)C(C)C>>CO/C=C(/O)C(=O)C(C)C  71.6 ± 0.4
C=CCP(=O)(O)O>>C=CC=P(O)(O)O  63.1 ± 0.5
CC(N)([O-])CC(=O)O>>CC(N)(O)/C=C(/[O-])O  29.4 ± 0.6
CC(=O)C(=S)N(C)C>>C=C(O)C(=S)N(C)C  69.2 ± 0.6
ONC(=S)NSS>>O/N=C(\[S-])[NH2+]SS  46.5 ± 0.5
O=P(O)(O)Cc1cccs1>>OP(O)(O)=Cc1cccs1  62.0 ± 0.7
N=CC1CCO/C1=C/P>>N/C=C1\CCO\C1=C\P  69.2 ± 0.6
CC(N)([O-])CC(F)(F)F>>[CH2-]C(N)(O)CC(F)(F)F  42.4 ± 0.6
CCN(C)C1(C)CC1>>CC[NH+](C)C1(C)[CH-]C1  69.1 ± 0.6
NC(=O)CP(=O)(O)O>>NC(=O)C=P(O)(O)O  66.4 ± 0.6
CC(N)([O-])CO>>[CH2-]C(N)(O)CO  45.5 ± 0.4
C=C(Cl)S/C(S)=C\C>>C=C(Cl)[SH+]/C([S-])=C\C  43.8 ± 0.6
C=C(N)[O-]>>C=C([NH-])O  36.1 ± 0.3
O=P(O)(O)CBr>>OP(O)(O)=CBr  62.7 ± 0.4
NC1=CPNCC1>>NC1C=PNCC1  66.8 ± 0.5
CC1=C(S)NC1C>>CC1=C([S-])[NH2+]C1C  40.1 ± 0.5
C=CCC(C)(N)[O-]>>C=CCC([CH2-])(N)O  43.0 ± 0.5
O=C=C(O)OCNC=O>>O=C=C(O)OC/N=C/O  54.1 ± 0.7
CC(N)([O-])Cc1ccc(F)cc1>>CC(N)(O)[CH-]c1ccc(F)cc1  36.7 ± 0.8
C=C(S)C(=N)C(C)(C)C>>CC(=S)C(=N)C(C)(C)C  55.5 ± 0.6
CC(C)CP(=O)(O)O>>CC(C)CP(=O)([O-])[OH2+]  44.4 ± 0.6